Lowest calculated barriers found (gas phase, electronic energies; relative to separate molecules)

reaction, barrier, reaction energy (kcal/mol)
C=CC(=O)CCCl.Cl>>O/C(=C\CCl)CCCl  12.3 ± 0.6  -9.4 ± 0.6
C=CC(=O)CCCl.Cl>>C=CC(O)(Cl)CCCl  23.6 ± 0.6  -6.9 ± 0.6
C=CC(=O)CCCl.Cl>>CC(Cl)C(=O)CCCl  40.4 ± 0.6  -18.8 ± 0.6
C=CC(=O)CCCl.Cl>>O=C(CCCl)CCCl  41.5 ± 0.6  -18.5 ± 0.6
C=CC(=O)CCCl.Cl>>C/C=C(/CCCl)OCl  52.1 ± 2.1  35.2 ± 0.6